[1,5] hydrogen shift, calculated barrier and reaction energy (gas phase, electronic energies; closed-shell steps only)

(barrier, reaction energy; kJ/mol)
CC1=COCC=C1O>>CC1=C(O)C=COC1  206 ± 1  0 ± 1
C#C/C(Br)=C(\C)CC>>C=C=C(Br)C(=C)CC  211 ± 2  +3 ± 2
C=CC1=NOCN1C>>C=[N+]1CO[N-]/C1=C/C  259 ± 2  +214 ± 9
C=NC(=O)C#CC(O)NS>>C=NC(O)=C=C=C(O)NS  271 ± 3  +51 ± 3
C=C(O)/C(=C\CO)CCC>>CCCC(/C=C/O)=C(\C)O  285 ± 9  -25 ± 2
C=C/C=C/COO>>C/C=C\C=C\OO  299 ± 1  -12 ± 1